Substituent effects on [R]CC(=S)CF ([1,3] hydrogen shift), computed (gas phase, electronic energies; closed-shell steps only; lowest routes found; ±0.5 kcal/mol)

R = aminomethyl: NCCC(=S)CF → NC/C=C(/S)CF

| R | barrier (kcal/mol) | reaction energy (kcal/mol) |
|---|---|---|
| trifluoromethoxy | 56.8 | -0.1 |
| aminomethyl | 57.6 | +3.6 |
| H | 57.7 | +4.0 |
| ethyl | 58.8 | +2.9 |
| cyclobutyl | 60.0 | +3.6 |